Easiest reactions found, calculated (gas phase, no zero-point energy; reactants and products apart; closed-shell steps only)

reaction, reaction energy, barrier (kJ/mol)
CC(=O)C[C@@H]1C[C@@H]1Cl>>C=C(Cl)CCC(C)=O,-40 ± 2,295 ± 9
C#C[C@@H](C)N[C@H](C)O>>C#CC(C)N.CC=O,57 ± 2,173 ± 2
C#C[C@@H](C)N[C@H](C)O>>C#CC(C)/N=C/C.O,45 ± 2,229 ± 2
C#C[C@@H](C)N[C@H](C)O>>C#CC(C)/N=C\C.O,67 ± 2,239 ± 2
C#C[C@@H](C)N[C@H](C)O>>C#C.C/C=N/C(C)O,86 ± 2,297 ± 2
C#C[C@@H](C)N[C@H](C)O>>C[C@@H]1C=CO[C@@H](C)N1,-122 ± 2,329 ± 2
C#C[C@@H](C)N[C@H](C)O>>C=C1[C@@H](C)N1[C@H](C)O,12 ± 2,361 ± 2
C=C[C@@](O)(BC)[C@H](C)Cl>>C=CC(O)(BC)C=C.Cl,104 ± 3,233 ± 3
C=C[C@@](O)(BC)[C@H](C)Cl>>C=CCl.CB/C(O)=C/C,89 ± 3,239 ± 3
C=C[C@@](O)(BC)[C@H](C)Cl>>CB[C@]1([C@H](C)Cl)O[C@@H]1C,36 ± 3,313 ± 3
C=C[C@@](O)(BC)[C@H](C)Cl>>C=C=C(BC)C(C)Cl.O,78 ± 3,323 ± 3
CCC(O)/N=C(\C)CO>>C=C(CO)/N=C/CC.O,76 ± 3,241 ± 3
CCC(O)/N=C(\C)CO>>C=C.CC(CO)/N=C\O,97 ± 3,277 ± 3
CCC(O)/N=C(\C)CO>>C/C=C/N=C(\C)CO.O,53 ± 3,291 ± 3
CCC(O)/N=C(\C)CO>>C=C(CO)/N=C/O.CC,76 ± 3,316 ± 3
CCC(O)/N=C(\C)CO>>C/C(CO)=N\C=O.CC,42 ± 3,369 ± 3
CCC(O)/N=C(\C)CO>>C/C=N\C(O)CC.C=O,109 ± 3,441 ± 3
CCC1C=CC1.O=CC(=O)S>>CC[C@@H]1CC[C@@H]1OC(=S)C=O,-85 ± 3,110 ± 3
CCC1C=CC1.O=CC(=O)S>>CC[C@H]1C[C@H](OC(=S)C=O)C1,-86 ± 3,110 ± 3
CCC1C=CC1.O=CC(=O)S>>CC[C@@H]1CC[C@H]1OC(=S)C=O,-91 ± 3,114 ± 3
C=CC(=C/O)/C(Br)=N/S>>C=C/C(C=O)=C(\Br)NS,16 ± 3,38 ± 3
C=CC(=C/O)/C(Br)=N/S>>OC1CC=C1/C(Br)=N/S,54 ± 3,162 ± 3